Loss of acetaldehyde, calculated reaction energy (gas phase, no zero-point energy; products apart; closed-shell steps only; from a machine-learned potential, ±0.6 kcal/mol)

(reaction energy; kcal/mol)
C=COC(CC)(C[SiH3])N(C)N>>CC/C(=C\[SiH3])N(C)N.CC=O  5
C=CNC(=C=S)OCC>>C=CNC#CS.CC=O  14
CCOC(C)(Cl)/C(N)=C(\F)Cl>>C/C(Cl)=C(/N)C(F)Cl.CC=O  2
CCOC(C)(Cl)/C(N)=C(\F)Cl>>C/C(Cl)=C(\N)C(F)Cl.CC=O  4
CCC(CC)OC(C)Cl>>CC=O.CCC(Cl)CC  8
CC(O)C1=CC=CNC1>>C1=CCNC=C1.CC=O  17
CC(=O)OC#CC(C)O>>C#COC(C)=O.CC=O  15
CCC(F)C(C)=O>>C/C=C/F.CC=O  30
C[C@@H]1CNC[C@H]1[C@@H](C)O>>CC1CCNC1.CC=O  15
C[C@@H](O)[C@](C)(S)Cl>>CC(S)Cl.CC=O  18